Ring closure (ring of 4): 14 computed examples (gas phase, electronic energies)

(barrier, reaction energy; kcal/mol)
CC#C/C=C/C=C/N>>CC#C[C@H]1C=C[C@@H]1N  37.8 ± 0.6  18.8 ± 0.6
N/C=C/C=C\CCl>>N[C@H]1C=C[C@H]1CCl  38.5 ± 0.5  15.0 ± 0.5
CP(C)/C=C/C=C/N>>CP(C)[C@H]1C=C[C@@H]1N  38.7 ± 0.6  17.5 ± 0.6
N/C=C/C=C/C(F)F>>N[C@H]1C=C[C@@H]1C(F)F  38.9 ± 0.6  16.0 ± 0.6
N/C=C/C=C/CF>>N[C@H]1C=C[C@@H]1CF  39.0 ± 0.5  16.1 ± 0.5
N/C=C/C=C/B(O)O>>N[C@H]1C=C[C@@H]1B(O)O  39.1 ± 0.6  19.4 ± 0.6
O=[N+]([O-])/C=C(\c1ccc(Cl)cc1)C1CC1>>[O-][N+]1=CC(c2ccc(Cl)cc2)(C2CC2)O1  39.3 ± 1.1  15.9 ± 1.1
C=C(OC)/C(Cl)=C1/CN1>>COC1=C(Cl)C2(CN2)C1  42.2 ± 0.7  -3.3 ± 0.6
C=C(C)C(=C)C(Br)C(=C)C>>C=C(C)C(Br)C1=C(C)CC1  42.7 ± 0.7  4.8 ± 0.7
C=CC(=C)SC(C)O>>CC(O)SC1=CCC1  43.0 ± 0.6  7.4 ± 0.6
C=CC(=C)C1CC1>>C1=C(C2CC2)CC1  44.9 ± 0.3  8.6 ± 0.3
CO/C=C/C=C\N>>CO[C@H]1C=C[C@H]1N  49.2 ± 0.5  17.0 ± 0.5
CC/C(C)=C(\C)C(=N)Cl>>CCC1(C)NC(Cl)=C1C  54.0 ± 0.6  15.2 ± 0.6
C=C/C=C(\OC(F)(F)F)C1CC1>>FC(F)(F)OC1(C2CC2)C=CC1  54.4 ± 0.9  10.7 ± 0.8